Substituent effects on [R]CS(C)(=O)=O ([1,3] hydrogen shift), calculated (gas phase, electronic energies; closed-shell steps only; lowest routes found)

R = carboxy: CS(=O)(=O)CC(=O)O → CS(=O)(O)=CC(=O)O

| R | barrier (eV) | reaction energy (eV) |
|---|---|---|
| carboxy | 2.35 ± 0.02 | 1.37 ± 0.02 |
| cyano | 2.40 ± 0.02 | 1.50 ± 0.02 |
| silyl | 2.51 ± 0.02 | 1.63 ± 0.02 |
| methylsulfonyl | 2.52 ± 0.03 | 1.42 ± 0.03 |
| trifluoromethyl | 2.53 ± 0.03 | 1.74 ± 0.03 |
| acetyl | 2.57 ± 0.02 | 1.54 ± 0.02 |
| chloromethyl | 2.57 ± 0.02 | 1.85 ± 0.02 |
| carbamoyl | 2.59 ± 0.02 | 1.72 ± 0.02 |
| dimethylphosphino | 2.60 ± 0.02 | 1.76 ± 0.02 |
| fluoromethyl | 2.62 ± 0.02 | 1.87 ± 0.02 |
| mercapto | 2.64 ± 0.02 | 1.85 ± 0.02 |
| trifluoromethoxy | 2.66 ± 0.03 | 2.13 ± 0.03 |
| bromo | 2.67 ± 0.02 | 1.98 ± 0.02 |
| methoxymethyl | 2.69 ± 0.02 | 1.90 ± 0.02 |
| chloro | 2.70 ± 0.02 | 2.02 ± 0.02 |
| tert-butyl | 2.71 ± 0.03 | 2.08 ± 0.03 |
| phenyl | 2.73 ± 0.03 | 1.91 ± 0.03 |
| amino | 2.76 ± 0.02 | 2.17 ± 0.02 |
| aminomethyl | 2.76 ± 0.02 | 1.97 ± 0.02 |
| cyclopropyl | 2.76 ± 0.02 | 2.10 ± 0.02 |
| hydroxymethyl | 2.77 ± 0.02 | 1.94 ± 0.02 |
| methoxy | 2.77 ± 0.02 | 2.31 ± 0.02 |
| dimethylamino | 2.79 ± 0.02 | 2.11 ± 0.02 |
| ethyl | 2.79 ± 0.02 | 2.12 ± 0.02 |
| methyl | 2.79 ± 0.02 | 2.13 ± 0.02 |
| cyclobutyl | 2.80 ± 0.03 | 2.06 ± 0.03 |
| 2-hydroxyethyl | 2.80 ± 0.02 | 2.13 ± 0.02 |
| propargyl | 2.81 ± 0.02 | 2.08 ± 0.02 |
| fluoro | 2.82 ± 0.02 | 2.32 ± 0.02 |
| benzyl | 2.83 ± 0.04 | 2.07 ± 0.04 |
| isopropenyl | 2.85 ± 0.02 | 1.81 ± 0.02 |
| 4-fluorophenyl | 2.88 ± 0.04 | 1.93 ± 0.04 |
| acetamido | 2.92 ± 0.03 | 1.86 ± 0.03 |